Calculated relative energies of isomers, kJ/mol (electronic energies, gas phase; best shapes found; ±3 kJ/mol)

isomer,energy
CC#CC#CBr,0
C=C=C=C=CBr,19
BrC#CC1=CC1,104

---

isomer,energy
C=C1[C@H](C)C(=O)C[C@@H]1N,0
C=C1C(C)=C(O)CC1N,17
C=C(C=N)C(C)C(C)=O,32
C=CC(C)C(=O)CC=N,62
C=C1OC/C(=C\N)C1C,69
C=C(C(C)=C=O)C(C)N,77
C/C=C(\C)C(N)C=C=O,92
C#CC(N)C/C(O)=C/C,158

---

isomer,energy
CC1C/C(=N\O)C(C)(C)N1,0
CC1C/C(=[NH+]\[O-])C(C)(C)N1,54
C=CC/C(=N\O)C(C)(C)N,66
C[C@H]1C[C@H](N=O)C(C)(C)N1,80
C[C@H]1C[C@@]2(NO)N1C2(C)C,178

---

isomer,energy
CC1SCC1=N,0
CC1(C=N)CS1,7
CC1=CSC1N,23
CC1CS[C]N1,47
C[C@]12CS[C@H]1N2,79
C[C-]1CSC=[NH+]1,110
CC1(CS)C=N1,114

---

isomer,energy
CC(=O)/C(C)=C(/N)[SiH3],0
CC(=O)C(C)C(=N)[SiH3],45
CC1=C(C)C(N)([SiH3])O1,131

---

isomer,energy
C/N=C(\C)C[Si](C)(C)O,0
C/N=C(\C)[Si](C)(C)CO,200
CN1C(C)(CO)[Si]1(C)C,244